Calculated reaction path (gas phase, no zero-point energy; from a machine-learned potential, ±0.6 kcal/mol)

CP/C(N)=C(/C)N → C/P=C(/[NH3+])[C-](C)N ([1,3] hydrogen shift)

Start (Å)
C 0.7 0.2 -2.6
P 1.3 -0.5 -1.1
C -0.1 -0.4 0.0
N -1.4 -0.9 -0.3
C 0.0 0.3 1.2
C -1.1 0.4 2.2
N 1.2 1.0 1.6
H -0.3 -0.1 -2.9
H 1.3 0.0 -3.5
H 0.6 1.3 -2.5
H 1.2 -1.8 -1.4
H -1.9 -0.3 -1.0
H -1.2 -1.8 -0.8
H -1.9 -0.3 1.9
H -1.5 1.4 2.2
H -0.7 0.2 3.2
H 1.3 1.0 2.6
H 2.0 0.8 1.0

Saddle point (Å), 51.0 kcal/mol above the start
C 1.4 -0.0 -2.4
P 1.6 -1.0 -0.8
C 0.1 -0.5 0.1
N -1.0 -1.5 -0.3
C -0.2 0.5 1.0
C -1.4 0.8 1.7
N 0.8 1.5 1.2
H 0.4 -0.1 -2.8
H 2.1 -0.4 -3.1
H 1.6 1.0 -2.2
H -0.1 -2.1 -0.8
H -1.4 -2.0 0.5
H -1.7 -1.2 -0.9
H -2.2 0.0 1.5
H -1.8 1.8 1.4
H -1.3 0.8 2.8
H 0.9 1.8 2.1
H 1.7 1.2 0.9

Product (Å), 46.1 kcal/mol from the start
C 1.4 0.1 -2.3
P 1.6 -1.0 -0.8
C 0.1 -0.6 0.0
N -1.0 -1.5 -0.2
C -0.1 0.5 0.9
C -1.4 0.7 1.7
N 0.9 1.4 1.1
H 0.6 -0.2 -3.0
H 2.3 -0.0 -2.9
H 1.3 1.1 -2.1
H -0.5 -2.3 -0.7
H -1.5 -1.9 0.6
H -1.7 -1.2 -0.8
H -2.2 -0.0 1.5
H -1.8 1.7 1.4
H -1.2 0.8 2.7
H 0.9 1.8 2.1
H 1.8 1.1 0.8

Bond lengths, start to saddle to product (Å; atoms in order): P2-H11 1.42, 1.91, 2.50; N4-H11 2.91, 1.23, 1.03


COC(=O)OCN.C[S-] → C=N.COC(=O)[O-].CS (loss of methanethiol)

Start (Å)
C 0.6 1.8 -0.2
O 0.7 0.4 0.4
C 0.0 0.2 1.4
O -0.6 1.0 2.0
O 0.2 -1.1 1.8
C -0.6 -1.4 3.0
N 1.3 1.9 -1.5
H 1.0 2.4 0.5
H -0.4 2.0 -0.4
H -0.2 -0.8 3.8
H -0.4 -2.5 3.1
H -1.6 -1.2 2.8
H 0.8 1.4 -2.2
H 2.2 1.6 -1.4
C -0.6 -1.2 -2.5
S -0.8 0.3 -3.4
H -1.5 -1.5 -1.9
H 0.2 -1.2 -1.8
H -0.5 -2.1 -3.2

Saddle point (Å), 10.4 kcal/mol above the start
C 1.0 2.1 -0.5
O 1.5 0.4 0.9
C 0.5 0.2 1.6
O -0.3 1.1 2.0
O 0.3 -1.1 1.9
C -1.0 -1.4 2.5
N 1.0 1.7 -1.7
H 1.8 2.6 -0.0
H 0.1 2.1 0.1
H -1.0 -0.9 3.4
H -1.0 -2.5 2.6
H -1.8 -1.0 1.9
H 0.0 1.1 -2.2
H 1.9 1.7 -2.2
C -0.6 -1.3 -1.9
S -1.2 0.1 -2.8
H -1.4 -1.8 -1.4
H 0.1 -1.0 -1.1
H -0.1 -2.0 -2.6

Product (Å), -1.0 kcal/mol from the start
C 1.5 2.0 -0.7
O 1.9 -0.4 0.8
C 0.9 -0.5 1.4
O 0.0 0.4 1.6
O 0.5 -1.8 1.7
C -0.7 -1.9 2.4
N 1.2 2.4 -1.9
H 2.5 1.9 -0.4
H 0.7 1.8 -0.0
H -0.8 -1.3 3.3
H -0.8 -3.0 2.7
H -1.6 -1.6 1.8
H -0.8 1.6 -2.5
H 2.0 2.5 -2.5
C -1.3 -0.5 -1.3
S -1.8 0.7 -2.6
H -2.0 -1.3 -1.3
H -1.2 0.0 -0.3
H -0.3 -0.9 -1.6

Changing bonds at start, saddle and product (Å; atoms numbered as listed): C1-O2 1.50, 2.24, 2.91; N7-H13 1.04, 1.22, 2.21; H13-S16 2.23, 1.69, 1.35